Calculated reactions, lowest barriers found (gas phase, electronic energies; products apart; closed-shell steps only; from a machine-learned potential, ±0.05 eV)

Start: O=C(O)C(CC(F)F)c1ccc(F)cc1

| product | barrier (eV) | reaction energy (eV) |
|---|---|---|
| FC1=CC/C(=C/CC(F)F)C=C1.O=C=O | 2.58 | 1.13 |
| O=C1O[C@@H]2CC(F)=CC=C2[C@H]1CC(F)F | 3.81 | 1.18 |